Isomers by computed energy, eV (gas phase, electronic energies; best shapes found; from a machine-learned potential, ±0.018 eV)

| isomer | energy |
|---|---|
| CC#CC(=P)Br | 0.00 |
| C=C=CC(=P)Br | 0.05 |
| C=C(Br)C#CP | 0.07 |
| C=CC1=[PH]=C1Br | 0.19 |
| C=C=C=C(P)Br | 0.53 |